Calculated reactions, lowest barriers found (electronic energies, gas phase; relative to separate molecules; products apart, ions in contact; closed-shell steps only; machine-learned potential)

Reactant: CN(CO)C1(CF)CC1
Product: C=O.CNC1(CF)CC1
Barrier: 40.5 ± 0.6 kcal/mol
Reaction energy: 19.8 ± 0.6 kcal/mol

Reactant: CN(CO)C1(CF)CC1
Product: CC/C(=C/F)N(C)CO
Barrier: 70.6 ± 0.7 kcal/mol
Reaction energy: -7.8 ± 0.6 kcal/mol

Reactant: CN(CO)C1(CF)CC1
Product: CN1COCCC1CF
Barrier: 94.1 ± 0.6 kcal/mol
Reaction energy: -14.4 ± 0.6 kcal/mol

Reactant: CSC(C)(BO)C#CO
Product: C=S.CC(BO)=C=CO
Barrier: 37.1 ± 0.6 kcal/mol
Reaction energy: 17.1 ± 0.6 kcal/mol

Reactant: CSC(C)(BO)C#CO
Product: CC(BO)=C=C=O.CS
Barrier: 40.9 ± 0.6 kcal/mol
Reaction energy: 5.7 ± 0.6 kcal/mol

Reactant: CSC(C)(BO)C#CO
Product: CSC(=C=[OH+])/C(C)=[BH-]/O
Barrier: 53.0 ± 0.6 kcal/mol
Reaction energy: 16.8 ± 0.6 kcal/mol

Reactant: CSC(C)(BO)C#CO
Product: CSC(C)(BO)C=C=O
Barrier: 61.1 ± 0.6 kcal/mol
Reaction energy: -28.1 ± 0.6 kcal/mol

Reactant: C=NSN.NCCNC=O
Product: NSNCNCCNC=O
Barrier: 35.0 ± 0.7 kcal/mol
Reaction energy: -16.4 ± 0.7 kcal/mol

Reactant: C=NSN.NCCNC=O
Product: C=NSNC(O)NCCN
Barrier: 43.1 ± 0.7 kcal/mol
Reaction energy: 2.4 ± 0.7 kcal/mol

Reactant: C=NSN.NCCNC=O
Product: NCC/N=C\OCNSN
Barrier: 43.5 ± 0.7 kcal/mol
Reaction energy: 1.0 ± 0.7 kcal/mol

Reactant: C=NSN.NCCNC=O
Product: NCCN(C=O)CNSN
Barrier: 50.9 ± 0.7 kcal/mol
Reaction energy: -16.1 ± 0.7 kcal/mol

Reactant: OCC1N=C=CCCO1
Product: N#CCCCO/C=C/O
Barrier: 35.1 ± 0.7 kcal/mol
Reaction energy: -24.1 ± 0.6 kcal/mol

Reactant: OCC1N=C=CCCO1
Product: O=CC/C=C/N=C/CO
Barrier: 61.7 ± 0.7 kcal/mol
Reaction energy: -21.6 ± 0.7 kcal/mol

Reactant: OCC1N=C=CCCO1
Product: O/C=C/N=C=CCCO
Barrier: 68.4 ± 0.7 kcal/mol
Reaction energy: -4.3 ± 0.7 kcal/mol

Reactant: OCC1N=C=CCCO1
Product: OC/C=N/C#CCCO
Barrier: 72.5 ± 0.6 kcal/mol
Reaction energy: 2.9 ± 0.7 kcal/mol

Reactant: OCC1N=C=CCCO1
Product: C=O.OC/C=N/C1=CC1
Barrier: 73.0 ± 0.6 kcal/mol
Reaction energy: 42.3 ± 0.7 kcal/mol

Reactant: OCC1N=C=CCCO1
Product: C=CC=C=NC(O)CO
Barrier: 74.2 ± 0.6 kcal/mol
Reaction energy: -10.0 ± 0.7 kcal/mol

Reactant: CC#CON(C)/C=N/C
Product: C/N=C/N(C)C(C)=C=O
Barrier: 17.8 ± 2.1 kcal/mol
Reaction energy: -64.4 ± 0.6 kcal/mol

Reactant: C[C@H](O)[C@@H](F)N(O)S
Product: C[C@H](O)[C@@H](F)N=S.O
Barrier: 41.7 ± 0.6 kcal/mol
Reaction energy: -8.2 ± 2.1 kcal/mol

Reactant: C[C@H](O)[C@@H](F)N(O)S
Product: C[C@H](O)[C@@H](F)N=O.S
Barrier: 56.0 ± 2.1 kcal/mol
Reaction energy: 15.4 ± 0.6 kcal/mol

Reactant: C=C[SiH2]C=C=C(N)SC
Product: C=C[SiH2]CC#CN.C=S
Barrier: 47.7 ± 0.6 kcal/mol
Reaction energy: 31.5 ± 0.6 kcal/mol

Reactant: C=C[SiH2]C=C=C(N)SC
Product: CSC1(N)C=C[SiH2]C=C1
Barrier: 60.6 ± 0.6 kcal/mol
Reaction energy: -31.7 ± 0.6 kcal/mol

Reactant: C=C[SiH2]C=C=C(N)SC
Product: C=C[SiH2]C=C=C=N.CS
Barrier: 62.2 ± 2.1 kcal/mol
Reaction energy: 30.3 ± 0.6 kcal/mol

Reactant: C=C[SiH2]C=C=C(N)SC
Product: CSC(N)=C=C[SiH]1CC1
Barrier: 70.8 ± 2.1 kcal/mol
Reaction energy: 7.9 ± 0.6 kcal/mol

Reactant: C#C[C@@H]1[C@@]2(Cl)CC[C@@]12O
Product: C=C=CC1(Cl)CCC1=O
Barrier: 26.6 ± 0.6 kcal/mol
Reaction energy: -23.6 ± 0.6 kcal/mol

Reactant: C#C[C@@H]1[C@@]2(Cl)CC[C@@]12O
Product: C=C=CC1(O)CC=C1Cl
Barrier: 64.1 ± 0.7 kcal/mol
Reaction energy: -7.8 ± 0.6 kcal/mol

Reactant: C#C[C@@H]1[C@@]2(Cl)CC[C@@]12O
Product: C#C[C@H]1C(=O)[C@]1(Cl)CC
Barrier: 85.6 ± 0.6 kcal/mol
Reaction energy: 1.4 ± 0.6 kcal/mol

Reactant: CC/N=C1\OCCCN1S
Product: CCN(S)C1=NCCCO1
Barrier: 44.5 ± 0.7 kcal/mol
Reaction energy: -4.4 ± 0.7 kcal/mol

Reactant: CC/N=C1\OCCCN1S
Product: C=C.N=C1OCCCN1S
Barrier: 74.4 ± 0.7 kcal/mol
Reaction energy: 20.1 ± 0.7 kcal/mol

Reactant: CC/N=C1\OCCCN1S
Product: C/C=N/C(=O)N(S)CCC
Barrier: 80.0 ± 0.7 kcal/mol
Reaction energy: -12.8 ± 0.7 kcal/mol

Reactant: CC/N=C1\OCCCN1S
Product: CC/N=C/N(S)CCC=O
Barrier: 80.5 ± 0.7 kcal/mol
Reaction energy: 2.9 ± 0.7 kcal/mol

Reactant: CC/N=C1\OCCCN1S
Product: C/C=N\C(=O)N(S)CCC
Barrier: 83.2 ± 0.7 kcal/mol
Reaction energy: -11.9 ± 0.7 kcal/mol

Reactant: CCCCC(N)(O)[SiH3]
Product: CCCCC(=O)[SiH3].N
Barrier: 39.9 ± 0.6 kcal/mol
Reaction energy: 8.4 ± 0.6 kcal/mol

Reactant: CCCCC(N)(O)[SiH3]
Product: CCCCC(=N)[SiH3].O
Barrier: 52.2 ± 0.6 kcal/mol
Reaction energy: 9.7 ± 0.6 kcal/mol

Reactant: CCCCC(N)(O)[SiH3]
Product: CCCCC([NH3+])(O)[SiH2-]
Barrier: 58.1 ± 0.6 kcal/mol
Reaction energy: 41.7 ± 0.6 kcal/mol

Reactant: CCCCC(N)(O)[SiH3]
Product: CCCCC(N)=[SiH2].O
Barrier: 60.6 ± 0.6 kcal/mol
Reaction energy: 28.5 ± 0.6 kcal/mol

Reactant: CCCCC(N)(O)[SiH3]
Product: CCCC.N=C(O)[SiH3]
Barrier: 101.9 ± 0.6 kcal/mol
Reaction energy: 6.5 ± 0.6 kcal/mol

Reactant: C=C(N)C/C=C1/CCCN1
Product: C[C@]1(N)C[C@@H]1C1=CCCN1
Barrier: 58.2 ± 0.7 kcal/mol
Reaction energy: 13.3 ± 0.7 kcal/mol

Reactant: C=C(N)C/C=C1/CCCN1
Product: C=CC1=NCCC1.C=CN
Barrier: 61.3 ± 0.7 kcal/mol
Reaction energy: 20.4 ± 0.7 kcal/mol

Reactant: C=C(N)C/C=C1/CCCN1
Product: CC(=N)C/C=C1/CCCN1
Barrier: 65.3 ± 0.7 kcal/mol
Reaction energy: -2.7 ± 0.7 kcal/mol

Reactant: C=C(N)C/C=C1/CCCN1
Product: C=CC1=CCCN1.C=CN
Barrier: 96.5 ± 0.7 kcal/mol
Reaction energy: 27.5 ± 0.7 kcal/mol

Reactant: C=C(N)C/C=C1/CCCN1
Product: C=N/C(=C\CC(=C)N)CC
Barrier: 110.9 ± 0.7 kcal/mol
Reaction energy: 16.9 ± 0.7 kcal/mol

Reactant: C[N+](C)=CC(C(F)F)C(C)(C)C
Product: C.C=[N+]=CC(C(F)F)C(C)(C)C
Barrier: 107.0 ± 0.9 kcal/mol
Reaction energy: 38.4 ± 0.8 kcal/mol